Calculated relative energies of isomers, kJ/mol (gas phase, no zero-point energy; best shapes found; ±2 kJ/mol)

C[C@@H](ON=O)[C@H](O)CO  0
C[C@@H](O)[C@H](O)CON=O  10
C[C@@H](O)[C@@H](CO)ON=O  11

CCC1=CNCS1  0
CC=C=CNCS  122
C/C=C/C=[NH+]/C[S-]  136
CC=C=C[NH2+]C[S-]  236

C/C=C\OC(=O)C(C)(N)S  0
C/C=C\OC(=O)C(C)([NH3+])[S-]  74
C/C=C\O[C@@]1(O)S[C@]1(C)N  84

C/C=N/C(=O)C#CF  0
CC(=N)C(=O)C#CF  1
CC1=NC(F)=C=C1O  68
CC1=NC1(O)C#CF  116

CC1(CO)CCCC1=O  0
CC1OCC(C)(C)C1=O  19
CC1(C)COCCC1=O  22
C=CC(=O)C(C)(C)CO  78
C=C(C)COCCC=O  136

CC(F)(F)C1=CNCO1  0
C/C(F)=C1\OCNC1F  18
C=N[C@@H](F)C(=O)[C@@H](C)F  20
C=N[C@@H](F)C(=O)[C@H](C)F  21
C=NC(F)/C(O)=C(/C)F  52